Loss of hydrogen chloride, calculated reaction energy (electronic energies, gas phase; reactants and products apart; closed-shell steps only; from a machine-learned potential)

reaction energy in eV
- COC(O)Cl → COC=O.Cl: -0.16 ± 0.02
- C/C([SiH3])=C(/N)C(S)Cl → C=C([SiH3])/C(N)=C/S.Cl: +0.52 ± 0.02
- OC(Cl)CF → Cl.O/C=C/F: +1.01 ± 0.02
- OC(Cl)C1CC1 → Cl.O=CC1CC1: +0.37 ± 0.02
- OC(O)Cl → Cl.O=CO: -0.17 ± 0.01
- C/C=C(/C(C)Cl)N1C[SiH2]1 → C=C/C(=C/C)N1C[SiH2]1.Cl: +0.81 ± 0.03
- C[C@@H](Cl)O[C@@]1(S)C[C@@H]1C → C=CO[C@@]1(S)C[C@@H]1C.Cl: +0.99 ± 0.03
- OC(Cl)C(F)(F)F → Cl.O=CC(F)(F)F: +0.66 ± 0.02
- OC(Cl)CCl → C=C(O)Cl.Cl: +0.78 ± 0.02
- Cl[C@@H]1N[C@@H]2CN12.OCC(O)CO → CC1N=CN1.Cl.O=CC(O)CO: -0.69 ± 0.04
- C[Si](C)(C)C(O)Cl → C[Si](C)(C)C=O.Cl: +0.72 ± 0.02
- CC(=O)CC(C)C(=N)Cl → CC(=O)CC(C)=C=N.Cl: +1.40 ± 0.03
- CC1(Cl)CCC(C)(C)SC1 → CC1=CSC(C)(C)CC1.Cl: +0.72 ± 0.03
- C=C1CC1(Cl)C(=O)CCl → C=C1C=C1C(=O)CCl.Cl: +1.51 ± 0.03
- O=CC(O)Cl → Cl.O=CC=O: +0.67 ± 0.02
- CC(C)C(O)Cl → CC(C)C=O.Cl: +0.51 ± 0.02
- CCNNC(O)(Cl)CC → CCN/N=C(/O)CC.Cl: +0.29 ± 0.03
- C=CC(O)Cl → C=CC=O.Cl: +0.32 ± 0.02
- C#CCC(O)Cl → C#C/C=C/O.Cl: +0.73 ± 0.02
- C=C1N[C@@H](C)N=C(C)[C@]1(F)Cl → C=C1NC(C)=NC(C)=C1F.Cl: -0.24 ± 0.03
- OC(Cl)CCl → CC(=O)Cl.Cl: -0.11 ± 0.02
- C=C(C)C(O)Cl → C=C(C)C=O.Cl: +0.29 ± 0.02
- CC#CC(O)Cl → CC#CC=O.Cl: +0.37 ± 0.02
- OC(S)Cl → Cl.O=CS: +0.11 ± 0.01
- N#CCC(O)Cl → Cl.N#CCC=O: +0.54 ± 0.02